Computed reactions, easiest found (gas phase, electronic energies; products apart; closed-shell steps only)

reaction, barrier, reaction energy (eV)
N/N=C/C1=CO1 >> [NH2+]=NC=C=C[O-]  0.08 ± 0.02  -0.42 ± 0.09
CC(C)ON >> C=CC.NO  2.92 ± 0.02  0.86 ± 0.02
CC(C)ON >> CC(C)[NH2+][O-]  3.43 ± 0.02  0.68 ± 0.02